Calculated reactions, lowest barriers found (gas phase, electronic energies; relative to separate molecules; machine-learned potential, ±0.04 eV)

Start: C/N=N\C(F)=S.OP1CC=C1Cl
1. C/N=N\C(F)(S)OP1CC=C1Cl; reaction energy -0.44 eV; Ea = 1.26 eV  (addition)